Isomers by computed energy, kcal/mol (gas phase, no zero-point energy; best shapes found; from a machine-learned potential, ±0.6 kcal/mol)

N#CC(=O)/C=C(/[O-])O < N#CC(=O)CC(=O)[O-] < N#CC1(O)C=C([O-])O1
0.0, 15.1, 46.6

---

CC1=CN[C@H](N)C[C@H]1C < C[C@@H](C=N)[C@H](C)CC=N < C=C(C)/C(C)=C\N[CH-][NH3+]
0.0, 16.0, 81.7